Easiest calculated reactions found for C=C/C=C/c1ccc(C#N)cc1, by partner (electronic energies, gas phase; relative to separate molecules; from a machine-learned potential)

| partner | products | barrier (kcal/mol) | reaction energy (kcal/mol) |
|---|---|---|---|
| ammonia | N#Cc1ccc(/C=C/CCN)cc1 | 49.6 ± 0.9 | -10.1 ± 0.9 |
| phosphine | N#Cc1ccc(C/C=C\CP)cc1 | 39.2 ± 0.9 | -17.9 ± 0.9 |
| hydroxylamine | C/C=C\C(NO)c1ccc(C#N)cc1 | 39.5 ± 2.2 | -13.9 ± 1.0 |
| vinyl alcohol | C=C[C@H]1C=C2C=CC(C#N)=C[C@H]2[C@@H](O)C1 | 33.6 ± 1.1 | -6.5 ± 1.1 |
| methanethiol | C/C=C\C(SC)c1ccc(C#N)cc1 | 32.8 ± 1.0 | -17.1 ± 1.0 |
| hydrogen chloride | C=CCC(Cl)c1ccc(C#N)cc1 | 43.5 ± 0.9 | -10.5 ± 0.9 |